Computed barriers and reaction energies (gas phase, electronic energies; relative to the pair in contact; products in contact; from a machine-learned potential)

CC(=O)C[O:1][CH3:2].[Cl-:3]>>CC(=O)C[O-:1].[CH3:2][Cl:3]
broken O1–C2; formed C2–Cl3
ΔE = 1.82 ± 0.02 eV, Ea = 2.02 ± 0.02 eV

C[C:1](=O)CO[CH3:3].[Cl-:2]>>C[CH:1]([O-])CO[CH2:3][Cl:2]
broken C3–H4; formed C1–H4, Cl2–C3
ΔE = 1.82 ± 0.02 eV, Ea = 2.98 ± 0.02 eV

CO[CH2:1][C:2](=O)[CH3:3].[Cl-]>>CO[CH:1]=[C:2]=O.[CH4:3].[Cl-]
broken C1–H4, C2–C3; formed C3–H4
ΔE = 1.46 ± 0.02 eV, Ea = 3.37 ± 0.02 eV

COC[S:1][CH3:2].[O-]N=[O:3]>>COC[S-:1].O=N[O:3][CH3:2]
broken S1–C2; formed C2–O3
ΔE = 0.86 ± 0.02 eV, Ea = 1.50 ± 0.02 eV

CO[CH2:1][S:2]C.[O-]N=[O:3]>>CO[CH2:1][O:3]N=O.C[S-:2]
broken C1–S2; formed C1–O3
ΔE = 0.83 ± 0.02 eV, Ea = 1.53 ± 0.03 eV

CSC[O:2][CH3:1].[O-]N=[O:3]>>CSC[O-:2].O=N[O:3][CH3:1]
broken C1–O2; formed C1–O3
ΔE = 0.99 ± 0.02 eV, Ea = 1.63 ± 0.03 eV

COCS[CH3:1].[O-][N:3]=[O:2]>>COCS[CH2:1][N:3]=O.[OH-:2]
broken C1–H4, O2–N3; formed C1–N3, H4–O2
ΔE = 1.66 ± 0.03 eV, Ea = 2.38 ± 0.02 eV

COCS[CH3:1].O=[N:2][O-:3]>>COCS/[CH:1]=[N:2]\[O-].[OH2:3]
broken C1–H4, C1–H5, N2–O3; formed C1–N2, H4–O3, H5–O3
ΔE = -0.54 ± 0.02 eV, Ea = 2.45 ± 0.03 eV

C=C(C)C[O:1][CH3:2].[Cl-:3]>>C=C(C)C[O-:1].[CH3:2][Cl:3]
broken O1–C2; formed C2–Cl3
ΔE = 1.54 ± 0.02 eV, Ea = 1.70 ± 0.02 eV

C=C(C)[CH2:1][O:2]C.[Cl-:3]>>C=C(C)[CH2:1][Cl:3].C[O-:2]
broken C1–O2; formed C1–Cl3
ΔE = 1.66 ± 0.02 eV, Ea = 3.30 ± 0.02 eV

Nc1ccc(C[O:2][CH3:1])cc1.[O-]N=[O:3]>>Nc1ccc(C[O-:2])cc1.O=N[O:3][CH3:1]
broken C1–O2; formed C1–O3
ΔE = 1.43 ± 0.04 eV, Ea = 1.80 ± 0.04 eV

Nc1ccc([CH2:3][O:2][CH3:1])cc1.O=N[O-]>>Nc1ccc([CH3:3])cc1.O=N[O-].[CH2:1]=[O:2]
broken C1–H4, O2–C3; formed C3–H4
ΔE = -0.03 ± 0.04 eV, Ea = 3.14 ± 0.04 eV

COCC1[CH2:1][O:2]1.[F-:3]>>COCC([CH2:1][F:3])[O-:2]
broken C1–O2; formed C1–F3
ΔE = -0.22 ± 0.02 eV, Ea = 0.53 ± 0.02 eV

COC[CH:1]1C[O:2]1.[F-:3]>>COC[CH:1](C[O-:2])[F:3]
broken C1–O2; formed C1–F3
ΔE = -0.25 ± 0.02 eV, Ea = 0.70 ± 0.02 eV

CO[CH2:1][CH:2]1C[O:3]1.[F-:4]>>CO/[CH:1]=[CH:2]/C[O-:3].[FH:4]
broken C1–H5, C2–O3; formed H5–F4
ΔE = 0.12 ± 0.02 eV, Ea = 0.70 ± 0.02 eV

COC[CH:1]1[CH2:2][O:3]1.[F-:4]>>COC/[CH:1]=[CH:2]/[O-:3].[FH:4]
broken C1–O3, C2–H5; formed H5–F4
ΔE = -1.89 ± 0.02 eV, Ea = 1.94 ± 0.09 eV

COC[CH:1]1[CH2:2][O:3]1.[F-:4]>>COC[C:1](=[CH2:2])[O-:3].[FH:4]
broken C1–H5, C2–O3; formed H5–F4
ΔE = -1.33 ± 0.02 eV, Ea = 1.98 ± 0.09 eV

COC[CH:1]1O[CH2:2]1.[F-:3]>>COC[CH-:1]O[CH2:2][F:3]
broken C1–C2; formed C2–F3
ΔE = 1.07 ± 0.02 eV, Ea = 2.75 ± 0.02 eV

COC[CH2:1][F:2].[Br-:3]>>COC[CH2:1][Br:3].[F-:2]
broken C1–F2; formed C1–Br3
ΔE = 1.29 ± 0.02 eV, Ea = 1.58 ± 0.02 eV

FCC[O:1][CH3:2].[Br-:3]>>FCC[O-:1].[CH3:2][Br:3]
broken O1–C2; formed C2–Br3
ΔE = 1.97 ± 0.02 eV, Ea = 2.01 ± 0.02 eV

C[O:2][CH2:1]CF.[Br-:3]>>C[O-:2].FC[CH2:1][Br:3]
broken C1–O2; formed C1–Br3
ΔE = 2.14 ± 0.02 eV, Ea = 2.32 ± 0.02 eV

CO[CH2:1][CH2:2][F:3].[Br-]>>CO[CH:1]=[CH2:2].[Br-].[FH:3]
broken C1–H4, C2–F3; formed F3–H4
ΔE = -0.29 ± 0.02 eV, Ea = 2.92 ± 0.02 eV

C[O:2][CH2:1][CH2:3]F.[Br-:4]>>C[O-:2].F[CH:3]=[CH2:1].[BrH:4]
broken C1–O2, C3–H5; formed H5–Br4
ΔE = 3.36 ± 0.02 eV, Ea = 3.39 ± 0.02 eV